Loss of hydrogen, calculated (gas phase, electronic energies; products apart; closed-shell steps only; machine-learned potential, ±0.5 kcal/mol)

(barrier, reaction energy; kcal/mol)
C[BH2-]/[NH+]=C/CCl → CB/N=C\CCl.[H][H]: 46.9, 6.5
COC[NH2+][BH2-]O → COC[NH2+]B[O-].[H][H]: 63.5, 21.1
C1N=NCOO1 → C1=NN=COO1.[H][H]: 65.8, 24.8
CCC(C)(CP)/C(O)=N/C → CCC1(C)CPN(C)C1=O.[H][H]: 73.3, -7.6
CC[C@H]1NC[C@H](C)O1 → CC/C=N/CC(C)=O.[H][H]: 77.6, 29.3